Calculated relative energies of isomers, kcal/mol (gas phase, electronic energies; best shapes found; machine-learned potential)

| isomer | energy |
|---|---|
| CC1P=[N+]([O-])CP1 | 0.0 |
| CC1PCP1#[N+][O-] | 18.3 ± 2.1 |
| C=CPC/P=N/O | 21.7 ± 2.1 |
| CC1P2CP12=NO | 34.4 ± 2.1 |
| CC1PC=P1=[NH+][O-] | 38.9 ± 2.1 |

| isomer | energy |
|---|---|
| C/C(O)=[S+]\CC1CC1 | 0.0 |
| CC(=O)[SH+]CC1CC1 | 9.9 ± 0.6 |
| CC[CH+]CSC(C)=O | 13.4 ± 0.6 |
| C=C(O)[SH+]CC1CC1 | 21.4 ± 0.6 |

| isomer | energy |
|---|---|
| O=C1S[C@H](O)C(=O)[C@H]1CF | 0.0 |
| O=C1S[C@H](O)C(=O)[C@@H]1CF | 0.3 ± 0.7 |
| O=C1[C@H](CF)C(=S)O[C@@H]1O | 10.6 ± 0.7 |
| O=C/C(O)=C(/CF)C(=O)S | 13.0 ± 0.7 |
| O=CC(=O)C(CF)C(=O)S | 14.5 ± 0.7 |
| O=CC(=O)C(CF)C(O)=S | 15.9 ± 0.7 |

| isomer | energy |
|---|---|
| C1C[C@H]2CO[C@H](C2)N1 | 0.0 |
| OCC1CC=NCC1 | 7.1 ± 0.6 |
| [C-]#[N+]CCC(C)CO | 23.6 ± 0.6 |
| C=N/C=C\C(C)CO | 24.8 ± 0.6 |

| isomer | energy |
|---|---|
| CCC(C)(N)C(C)=O | 0.0 |
| CCC(=N)C(C)(C)O | 3.8 ± 0.6 |
| CC[C@]1(N)C[C@@]1(C)O | 19.6 ± 0.6 |
| CC[C-]([NH3+])CC(C)=O | 56.1 ± 0.6 |

| isomer | energy |
|---|---|
| CO[C@H](N)C[C@H](N)O | 0.0 |
| COC[C@H](N)[C@H](N)O | 4.6 ± 0.6 |
| CO[CH-][C@H]([NH3+])[C@H](N)O | 68.0 ± 0.6 |